Calculated reactions (gas phase, electronic energies; from a machine-learned potential)

CC(CCN)/C(=[N:1]\C)[NH2:2]>>CC(CCN)C([NH:1]C)=[NH:2]
broken N2-H3; formed N1-H3
barrier 45.0 ± 0.6 kcal/mol

C/N=[C:1](/[NH2:2])[CH:3](C)CCN>>CN=[C:1]=[NH:2].C[CH2:3]CCN
broken C1-C3, N2-H4; formed C3-H4
barrier 97.9 ± 0.6 kcal/mol

CN=C=[C:1](PC)/C(Cl)=C(/O)[SH:2]>>C[N+]#C[CH:1](PC)/C(Cl)=C(/O)[S-:2]
broken S2-H3; formed C1-H3
barrier 22.6 ± 0.8 kcal/mol

CN=[C:1]=[C:2](PC)/C(Cl)=C(/O)[SH:3]>>C/N=[C:1]1/[CH:2](PC)C(Cl)=C(O)[S:3]1
broken S3-H4; formed C1-S3, C2-H4
barrier 25.1 ± 0.8 kcal/mol

CN=C=C(PC)/C(Cl)=[C:1](/[OH:2])[SH:3]>>CN=C=C(PC)C(Cl)=[C:1]=[S:3].[OH2:2]
broken C1-O2, S3-H4; formed O2-H4
barrier 44.6 ± 0.8 kcal/mol

CPC(=[C:2]=[N:1]C)/[C:3](Cl)=C(\S)[OH:4]>>CPC1=[C:2]([NH:1]C)[C:3]1(Cl)C(S)=[O:4]
broken O4-H5; formed N1-H5, C2-C3
barrier 49.9 ± 0.8 kcal/mol

CN=C=C(PC)/C(Cl)=[C:1](/[OH:2])[SH:3]>>CN=C=C(PC)C(Cl)=[C:1]=[O:2].[SH2:3]
broken C1-S3, O2-H4; formed S3-H4
barrier 53.8 ± 0.8 kcal/mol

C=N[NH:1][CH2:2][Cl:3]>>C=N[N:1]=[CH2:2].[ClH:3]
broken N1-H4, C2-Cl3; formed Cl3-H4
barrier 30.6 ± 0.4 kcal/mol

ClC[NH:3][N:2]=[CH2:1]>>ClC[NH2:3].[CH:1]#[N:2]
broken C1-H4, N2-N3; formed N3-H4
barrier 64.5 ± 0.4 kcal/mol

ClC[NH:2]N=[CH2:1]>>ClC/[N:2]=N/[CH3:1]
broken N2-H3; formed C1-H3
barrier 69.2 ± 0.4 kcal/mol

N(N[CH2:2][Cl:3])=[CH2:1]>>N1=[CH:1][CH2:2]N1.[ClH:3]
broken C1-H4, C2-Cl3; formed C1-C2, Cl3-H4
barrier 71.2 ± 0.3 kcal/mol

OC[C:1]#C[S:2][CH2:3]Cl>>OC[C:1](=C=[S:2])[CH2:3]Cl
broken S2-C3; formed C1-C3
barrier 54.6 ± 0.5 kcal/mol

ClCS[C:3]#C[CH2:2][OH:1]>>ClCS[C:3](=C=[CH2:2])[OH:1]
broken O1-C2; formed O1-C3
barrier 68.4 ± 0.5 kcal/mol

ClCSC#[C:2]C[OH:1]>>ClCS[C][CH:2]1C[O:1]1
broken O1-H3; formed O1-C2, C2-H3
barrier 78.0 ± 0.5 kcal/mol

ClCSC#[C:3][CH2:2][OH:1]>>ClCSC#[CH:3].[O:1]=[CH2:2]
broken O1-H4, C2-C3; formed C3-H4
barrier 79.1 ± 0.5 kcal/mol

ClCS[C:3]#[C:2]C[OH:1]>>ClCS/[CH:3]=[C:2]1\C[O:1]1
broken O1-H4; formed O1-C2, C3-H4
barrier 80.7 ± 0.5 kcal/mol

ClCSC#C[CH2:2][OH:1]>>ClCSC#C[CH:2]=[O:1].[H:3][H:4]
broken O1-H3, C2-H4; formed H3-H4
barrier 96.8 ± 0.5 kcal/mol